[4+2] cycloaddition: 12 computed examples (gas phase, electronic energies; relative to separate molecules; closed-shell steps only)

barrier in kcal/mol
N=C1C=NC=N1.O=C(O)NC=S | N=C1[C@@H]2N=CN1S[C@@H]2NC(=O)O | 32 ± 1
C/C=C1\SC1F.C=NC(C)=C=O | CC1=NC[C@@]2(S[C@H]2F)[C@@H](C)C1=O | 16 ± 1
C=C=C1OC1O.O/C=C/C1=CC1 | O[C@@H]1C=C2C[C@@H]2/C(=C2/O[C@@H]2O)C1 | 19 ± 1
C#C/C=C/CO.C=NOC1=CC1 | C=NO[C@@]12C=C=C[C@@H](CO)[C@@H]1C2 | 21 ± 1
C#C/C=C/CO.C=NOC1=CC1 | C=NO[C@@]12C[C@@H]1C=C=C[C@H]2CO | 21 ± 1
C/C=C1\N=CS1.C=C(Cl)OCC | CCO[C@@]1(Cl)C[C@H](C)C2=N[C@H]1S2 | 37 ± 1
N=C=C=C=CO.OC=C=NCO | N=C1C#CC(O)/C(=C/O)N1CO | 17 ± 1
BrC1=C[C@@H]2C[C@H]12.O=C(Br)C#CO | OC1=C=C(Br)O[C@H]2[C@@H]3C[C@@H]3[C@@]12Br | 19 ± 1
C/C=C1\SC1F.C=NC(C)=C=O | CC1=NC[C@@H](C)[C@@]2(S[C@@H]2F)C1=O | 16 ± 1
C=C(O)CCC.N#CC1=NNS1 | CCCC1(O)CN2NSC2=C=N1 | 61 ± 1
Br/C=C\C1=CC1.CC(Br)C=O | C[C@@H](Br)[C@@H]1O[C@@H]2CC2=C[C@H]1Br | 28 ± 1
C/C=C1\N=CS1.C=C(Cl)OCC | CCO[C@@]1(Cl)C[C@H]2N=C(S2)[C@H]1C | 32 ± 2